Easiest computed reactions found for COC(=O)OCP(C)C, by partner (gas phase, electronic energies; reactants and products apart; closed-shell steps only; from a machine-learned potential, ±3 kJ/mol)

| partner | products | barrier (kJ/mol) | reaction energy (kJ/mol) |
|---|---|---|---|
| formaldehyde oxide | COC(=O)OCP1(C)(C)COO1 | -16 | -176 |
| formic acid | COC(O)(OC=O)OCP(C)C | 69 | 41 |
| hydroxyborane | COC(OBO)OCP(C)C | 81 | -124 |
| hydrogen chloride | COC(O)(Cl)OCP(C)C | 93 | 50 |
| vinyl alcohol | COC(O)(CC=O)OCP(C)C | 129 | -3 |
| hydrogen bromide | COC(=O)Br.CP(C)CO | 140 | 55 |
| phosphaethene | COC(=O)CPOCP(C)C | 170 | -119 |
| methanol | COC(O)(OC)OCP(C)C | 176 | 17 |
| methanethiol | COC(O)(OCP(C)C)SC | 176 | 49 |
| silane | COC(O[SiH3])OCP(C)C | 177 | -79 |
| water | COC(O)(O)OCP(C)C | 194 | 27 |
| hydrogen cyanide | COC(=O)OC(C=N)P(C)C | 387 | -42 |